Computed reactions and their energies (gas phase, no zero-point energy; products apart; closed-shell steps only; from a machine-learned potential)

product, reaction energy (kcal/mol)

# CC[C@H]1NO[C@](C)(O)CCO1
CCC(NO)OCCC(C)=O	3.4 ± 0.8
CCC(=N)OCCC(C)(O)O	-38.5 ± 0.8
CC/C=N/OC(C)(O)CCO	1.1 ± 0.8
C=C[C@@](C)(O)ON[C@@H](O)CC	9.0 ± 0.8
CCN[C@@H]1OCC[C@@](C)(O)O1	-34.7 ± 0.8


# C=C(C)C(C)C(=N)NC
C=C(C)C(C)/C(N)=N\C	3.4 ± 0.6  ([1,3] hydrogen shift)
CC=C(C)C.CN=C=N	24.2 ± 0.6
C=C(C)/C(C)=C(\N)NC	10.9 ± 0.6  ([1,3] hydrogen shift)
C=C(C)C(C)C#N.CN	15.4 ± 0.6  (loss of methylamine)
C=C1CN[C@H](NC)[C@@H]1C	10.2 ± 0.6
C=C(C)CC.CN=C=N	25.2 ± 0.6


# CPC=O
C/P=C/O	5.3 ± 0.3  ([1,3] hydrogen shift)
CP.[C-]#[O+]	0.4 ± 0.3  (loss of carbon monoxide)
CP1CO1	2.8 ± 0.3
CP=C=O.[H][H]	21.9 ± 0.3  (loss of hydrogen)
CC1OP1	5.1 ± 0.3
COC=P	16.3 ± 0.3  ([1,3] shift of a group)
C=[PH]=CO	54.8 ± 0.3  ([1,4] hydrogen shift)